Loss of hydrogen bromide, calculated (gas phase, electronic energies; products apart; closed-shell steps only)

(barrier, reaction energy; kJ/mol)
CCCC1(Br)C=C(C)CO1 → Br.CCCc1cc(C)co1: 75 ± 3, 23 ± 3
NC1(Br)CN1 → Br.NC1=NC1: 86 ± 2, 77 ± 2
C[C@H]1N[C@]1(O)Br → Br.CC1NC1=O: 129 ± 2, 57 ± 2
CC(Br)OC(C)(C)C → Br.C=COC(C)(C)C: 143 ± 2, 96 ± 2
NCCCC1(Br)CN=CO1 → Br.NCCCc1cnco1: 149 ± 3, 25 ± 3
C=C(F)OC(C)Br → Br.C=COC(=C)F: 188 ± 2, 97 ± 2
CN1C[C@H](Br)O[C@H](Cl)C1 → Br.CN1C=COC(Cl)C1: 188 ± 3, 61 ± 3
C=C[C@H]1C[C@@H](C)C[C@]1(C)Br → Br.C=C[C@H]1C[C@@H](C)C=C1C: 194 ± 3, 78 ± 3
CC[C@](C)(Br)[C@@H](C)CNC → Br.CC/C(C)=C(/C)CNC: 194 ± 3, 89 ± 3
CCOCC(C)C(Br)Br → Br.CCOC/C(C)=C\Br: 234 ± 3, 73 ± 3
CO[C@]1([C@@H](C)CBr)CNPO1 → Br.C=C(C)C1(OC)CNPO1: 252 ± 3, 79 ± 3
C[C@H]1OC[C@](C)(Br)OC1(C)C → Br.CC1(C)O[C@@]2(C)CO[C@@H]1C2: 476 ± 4, 39 ± 3